Calculated barriers (electronic energies, gas phase; closed-shell steps only; from a machine-learned potential)

Nc1c[cH:4]c(C[C:1](F)=[C:2]=O)c[cH:3]1 → NC1=C[C@H:4]2C3=C[C@@H:3]1[C:2](=O)[C@:1]2(F)C3 (rearrangement): formed C1–C4, C2–C3; Ea = 62.4 ± 0.8 kcal/mol

O=C=C(F)Cc1ccc([NH2:2])[cH:1]c1 → O=C=C(F)CC1=C[CH2:1]C(=[NH:2])C=C1 (hydrogen shift): broken N2–H3; formed C1–H3; Ea = 82.6 ± 0.8 kcal/mol

---

CC(C)C[C:1](=C=O)[C:2](=O)[OH:3] → CC(C)C[CH:1]=C=O.O=[C:2]=[O:3] (loss of carbon dioxide): broken C1–C2, O3–H4; formed C1–H4; Ea = 56.4 ± 0.4 kcal/mol

CC(C)[CH2:1]C(C(O)=[O:3])=[C:2]=O → CC(C)[CH:1]1C(=C(O)[OH:3])[C:2]1=O (rearrangement): broken C1–H4; formed C1–C2, O3–H4; Ea = 71.6 ± 0.5 kcal/mol

CC(C)[CH2:1]C(C(=O)O)=[C:2]=O → CC(C)/[CH:1]=C(/C(=O)O)[CH:2]=O ([1,3] hydrogen shift): broken C1–H3; formed C2–H3; Ea = 72.6 ± 0.4 kcal/mol

CC(CC(C(O)=[O:2])=[C:1]=O)[CH3:3] → CC1CC(=C(O)[OH:2])[C:1](=O)[CH2:3]1 (rearrangement): broken C3–H4; formed C1–C3, O2–H4; Ea = 85.3 ± 0.4 kcal/mol

CC(CC(=C=O)[C:1](O)=[O:2])[CH3:3] → CC1CC(=C=O)[C:1](O)([OH:2])[CH2:3]1 (rearrangement): broken C3–H4; formed C1–C3, O2–H4; Ea = 90.8 ± 0.4 kcal/mol

C[CH:3](C)CC(C(O)=[O:2])=[C:1]=O → C[C:3]1(C)CC(=C(O)[OH:2])[C:1]1=O (rearrangement): broken C3–H4; formed C1–C3, O2–H4; Ea = 108.2 ± 0.4 kcal/mol

---

N#C[CH2:1]C(=[C:2]=O)[CH:3]=[O:4] → N#C/[CH:1]=C1\[C:2](=O)[CH:3]1[OH:4] (rearrangement): broken C1–H5; formed C2–C3, O4–H5; Ea = 55.1 ± 0.6 kcal/mol

N#C[CH2:2][C:1](C=O)=[C:3]=O → N#C/[CH:2]=[CH:1]/C=O.[O+]#[C-:3] (loss of carbon monoxide): broken C1–C3, C2–H4; formed C1–H4; Ea = 79.3 ± 0.6 kcal/mol

O=CC([CH2:1][C:3]#[N:4])=[C:2]=O → O=CC1=[CH:1][CH:3]=[N:4][C:2]1=O (rearrangement): broken C1–H5; formed C2–N4, C3–H5; Ea = 80.0 ± 2.1 kcal/mol

N#C[CH2:1]C(C=[O:3])=[C:2]=O → N#C[CH:1]1C([CH:2]=O)=C[O:3]1 (rearrangement): broken C1–H4; formed C1–O3, C2–H4; Ea = 85.8 ± 0.6 kcal/mol